Calculated relative energies of isomers, kJ/mol (electronic energies, gas phase; best shapes found; ±3 kJ/mol)

isomer,energy
O=CSC1CSCC([S-])=P1=[OH+],0
CC1(SC=O)SCC([S-])=P1=[OH+],13
CC1(SC=O)[S+]2C([CH-]S)=P21O,69
C=C(S)P(=[OH+])=C([S-])CSC=O,69
C=C(SC=O)P(=[OH+])=C([S-])CS,78
C=C(SC=O)P(O)/C(S)=C\S,95
CC1(SC=O)[SH+]C=C([S-])P1O,161